Computed reactions and their energies (electronic energies, gas phase; relative to separate molecules; from a machine-learned potential, ±0.6 kcal/mol)

O=C/C=C\C1CO1.S

| product | reaction energy (kcal/mol) | kind |
|---|---|---|
| O[C@@H](S)/C=C\[C@H]1CO1 | -8.9 | addition |
| O=C[C@@H](S)C[C@H]1CO1 | -18.6 | addition |